Calculated reactions, lowest barriers found (gas phase, electronic energies; reactants and products apart; closed-shell steps only; machine-learned potential)

reactant: CC(C)(C)[O+]=C=NCc1cccs1
product: CC(C)C[O+]=C=NCc1cccs1
barrier: 27 ± 1 kcal/mol
reaction energy: 11 ± 1 kcal/mol


reactant: CC1=NC(Cl)=C=NCC1
product: CC1(/N=C(/Cl)C#N)CC1
barrier: 30 ± 2 kcal/mol
reaction energy: -19 ± 1 kcal/mol

reactant: CC1=NC(Cl)=C=NCC1
product: CC1=NC(Cl)(C#N)CC1
barrier: 32 ± 2 kcal/mol
reaction energy: -51 ± 1 kcal/mol

reactant: CC1=NC(Cl)=C=NCC1
product: C=C(C)/N=C(/Cl)C1=NC1
barrier: 46 ± 1 kcal/mol
reaction energy: 8 ± 1 kcal/mol

reactant: CC1=NC(Cl)=C=NCC1
product: CC1=CCN[C]C(Cl)=N1
barrier: 49 ± 1 kcal/mol
reaction energy: -3 ± 1 kcal/mol

reactant: CC1=NC(Cl)=C=NCC1
product: C=CC(C)/N=C(/Cl)C#N
barrier: 53 ± 1 kcal/mol
reaction energy: -25 ± 1 kcal/mol

reactant: CC1=NC(Cl)=C=NCC1
product: C=C1CCN=C=C(Cl)N1
barrier: 64 ± 1 kcal/mol
reaction energy: 1 ± 1 kcal/mol


reactant: C=C(Cl)N(C)CC(C)C
product: C#CN(C)CC(C)C.Cl
barrier: 38 ± 1 kcal/mol
reaction energy: 35 ± 1 kcal/mol

reactant: C=C(Cl)N(C)CC(C)C
product: C/N=C(/C)Cl.C=C(C)C
barrier: 49 ± 1 kcal/mol
reaction energy: 5 ± 1 kcal/mol

reactant: C=C(Cl)N(C)CC(C)C
product: [CH-]=C(Cl)[NH+](C)CC(C)C
barrier: 65 ± 1 kcal/mol
reaction energy: 54 ± 1 kcal/mol

reactant: C=C(Cl)N(C)CC(C)C
product: CC/C(Cl)=N/CC(C)C
barrier: 82 ± 1 kcal/mol
reaction energy: -18 ± 1 kcal/mol

reactant: C=C(Cl)N(C)CC(C)C
product: C=C=NCC(C)C.CCl
barrier: 87 ± 1 kcal/mol
reaction energy: 21 ± 1 kcal/mol


reactant: C[BH2-][SH+]CCN
product: CBSCCN.[H][H]
barrier: 21 ± 1 kcal/mol
reaction energy: -7 ± 1 kcal/mol

reactant: C[BH2-][SH+]CCN
product: BSCCN.C
barrier: 31 ± 1 kcal/mol
reaction energy: -12 ± 1 kcal/mol

reactant: C[BH2-][SH+]CCN
product: C=C[SH+][BH2-]C.N
barrier: 56 ± 1 kcal/mol
reaction energy: 17 ± 1 kcal/mol

reactant: C[BH2-][SH+]CCN
product: CBS.CCN
barrier: 67 ± 1 kcal/mol
reaction energy: -21 ± 1 kcal/mol

reactant: C[BH2-][SH+]CCN
product: C.[BH3-][S+]1CCN1
barrier: 75 ± 1 kcal/mol
reaction energy: 31 ± 1 kcal/mol


reactant: C1=C2CC2NO1.CC1=COC1C
product: C=C1[C@@H](C)O[C@H]1[C@H]1ON[C@@H]2C[C@H]12
barrier: 18 ± 1 kcal/mol
reaction energy: -64 ± 1 kcal/mol


reactant: CC(C)OC1CSC1
product: C=COC(C)C.C=S
barrier: 61 ± 2 kcal/mol
reaction energy: 28 ± 1 kcal/mol

reactant: CC(C)OC1CSC1
product: C=CC.OC1CSC1
barrier: 69 ± 1 kcal/mol
reaction energy: 19 ± 1 kcal/mol

reactant: CC(C)OC1CSC1
product: C1=CSC1.CC(C)O
barrier: 76 ± 1 kcal/mol
reaction energy: 20 ± 1 kcal/mol


reactant: CN(N)[C@](C)(C#CN)[C@@H](N)O
product: CN(N)C(C)(C#CN)C=O.N
barrier: 44 ± 1 kcal/mol
reaction energy: 10 ± 1 kcal/mol

reactant: CN(N)[C@](C)(C#CN)[C@@H](N)O
product: CN(N)C(C)(C#CN)C=N.O
barrier: 53 ± 1 kcal/mol
reaction energy: 12 ± 1 kcal/mol


reactant: C#CC1(F)C=C1
product: C#CC1=CC1F
barrier: 45 ± 1 kcal/mol
reaction energy: -4 ± 1 kcal/mol

reactant: C#CC1(F)C=C1
product: C=C1C2=CC12F
barrier: 80 ± 1 kcal/mol
reaction energy: 11 ± 1 kcal/mol